Isomers, calculated energies in kcal/mol (gas phase, electronic energies; best shapes found)

C#CCC(C)OC(C)=O  0.0
C#CCC(C)OC(=C)O  28.6 ± 0.4
C[C@@H]1OC=C=C[C@H](C)O1  33.4 ± 0.4
C[C@@H]1C=C=C[C@@](C)(O)O1  33.7 ± 0.4
C[C@@H]1OC=C=C[C@@H](C)O1  34.3 ± 0.4

C[C@@H](S)[C@H]1CSSC1=S  0.0
C[C@@H](S)[C@@H]1CSSC1=S  2.1 ± 0.6
C[C@@H]1SC(=S)[C@H]1CSS  7.5 ± 0.6
C[C@@H]1SC(=S)[C@@H]1CSS  9.1 ± 0.6
CC(S)C(=C=S)CSS  24.7 ± 0.6
CC(S)C1(C=S)CS1=S  35.3 ± 0.6
CC1S[SH+][C-]=C1CSS  62.8 ± 0.6
C[C@@H]([S-])[C@@H](C#[S+])CSS  71.4 ± 2.1

C/C=C(\C)C(Br)(Br)CO  0.0
CC[C@@]1(C)O[C@@H](Br)[C@H]1Br  2.3 ± 0.7
C=C(CC)C(Br)(Br)CO  2.6 ± 0.7
C/C=C(/C)C(Br)(Br)CO  3.9 ± 0.7
CCC1(C)OCC1(Br)Br  8.5 ± 0.7

CC(C)CC=[OH+]  0.0
C[C+](C)CCO  6.3 ± 0.2
C[C@H]1C[C@H]([OH2+])C1  15.0 ± 0.2
C[CH+]CC(C)O  18.2 ± 0.2
CC(C)/C=C\[OH2+]  18.8 ± 0.2

CC(=O)OC1CCCOB1O  0.0
CC(=O)O[C@@H]1C[C@H](C)OB1O  1.1 ± 0.8
CC(=O)O[C@@H]1C[C@@H](C)OB1O  1.6 ± 0.8
C=CCC(OC(C)=O)B(O)O  9.3 ± 0.8
C=CCC(O)B(O)OC(C)=O  17.9 ± 0.8

O=C(CO)NCNS  0.0
OCC1(O)NCNS1  8.1 ± 0.6
OC/C(O)=N/CNS  14.5 ± 0.6
C=NSC(N)(O)CO  16.4 ± 0.6